Calculated reactions (gas phase, electronic energies)

Start: O=C=C1CNN2ON12

| product | barrier (kJ/mol) |
|---|---|
| O=NNCC1=NC1=O | 54 ± 9 |
| O=C1N=[NH+]C/C1=N\[O-] | 58 ± 2 |
| O=C=C1C[NH+]=NO[N-]1 | 84 ± 9 |